Retro-[4+2] cycloaddition, calculated (gas phase, no zero-point energy; products apart; closed-shell steps only; machine-learned potential, ±0.03 eV)

(barrier, reaction energy; eV)
- CC1=CC(O)CSC1=O → C=S.CC(=C=O)/C=C\O: 2.63, 2.48
- CC1=N[C@@H](C)C[C@@H](C)O1 → C/C=N/C(C)=O.C=CC: 2.22, 1.34
- C[C@@H]1C[C@@H](Cl)C(S)=CS1 → C=CC.S=C/C(S)=C\Cl: 2.88, 2.02
- C=CC(=C)OC1C=CNC=N1 → C#C.C=CC(=C)O/C=N\C=N: 3.83, 2.64
- CC1=C2POCN12 → C=O.CC1=NC1=P: 1.50, 0.36
- C[C@@H]1CC(C)(C)[C@H](C)N=C1Cl → C/C=N\C(Cl)=C/C.C=C(C)C: 3.64, 2.04